[3,3] sigmatropic shift, calculated barrier and reaction energy (electronic energies, gas phase; machine-learned potential)

barrier, reaction energy in kcal/mol
C#CCC1(C)CC=N1 → C=C=CC1CC(C)=N1: 37.5 ± 0.6, -2.9 ± 0.6
C[S+](/C=C\O)O[N+](=O)[O-] → C/[S+]=C/C(O)O[N+](=O)[O-]: 36.8 ± 0.6, -4.1 ± 0.6
CC=C=C(C)NC#CC=O → CC#CC(C)C(=C=N)C=O: 24.9 ± 0.7, -21.6 ± 0.7
CC(=N)CC(C)C=S → C=C(C)NS/C=C/C: 41.6 ± 0.6, 14.1 ± 0.6
CN(C)C#CSN(C)/N=C/[SiH3] → C/N=N\C([SiH3])C(=C=S)N(C)C: 29.8 ± 0.8, -8.3 ± 0.8
C=C/C(=C/C)OC(=C)N → CC=C=CCCC(N)=O: 39.7 ± 0.6, -15.8 ± 0.6
C=CC1(C)OC1=O → CC1=CCOC1=O: 27.9 ± 0.3, -37.4 ± 0.3
C/C=C/OCC(=O)N=S → C=C(N=S)OC(C)C=O: 42.3 ± 2.1, 2.6 ± 2.1
CC1(C=O)CN=C(N)C1 → C=NC1(N)CC(C)=CO1: 52.3 ± 0.6, 23.5 ± 0.6
C=CC1(F)CC1=C=O → C=C1C(=O)CC=C1F: 45.7 ± 0.6, -42.9 ± 0.6